Loss of methylamine, calculated reaction energy (gas phase, electronic energies; products apart; closed-shell steps only; machine-learned potential, ±0.7 kcal/mol)

reaction energy in kcal/mol
- CC/C(=C\O)SC(CC)NC → C/C=C/S/C(=C/O)CC.CN: +20.6
- C[C@H]1CN[C@](C)(CN)O1 → CC1=NCC(C)O1.CN: +11.1
- CC1=C(N)C1CN → CC1=CC1=N.CN: +21.5
- BSCC(/C=C/F)CNC → BSCC(=C)/C=C/F.CN: +14.5
- CNC/C(C)=C(/C)[SiH2]C(C)S → C=C(C)C(=C)[SiH2]C(C)S.CN: +16.4
- CC=C=CC(C)(O)NC → CC=C=CC(C)=O.CN: +7.7